Computed reactant, transition state and product (electronic energies, gas phase; machine-learned potential, ±2 kJ/mol)

CCCO[O-] → CCC=O.[OH-] (loss of hydroxide)

Reactant (Å):
C 1.147 -0.300 0.092
O 1.232 0.482 1.233
O 0.519 -0.277 2.291
C -0.288 -0.546 -0.371
C -1.070 0.754 -0.467
H 1.695 0.247 -0.693
H 1.639 -1.273 0.252
H -0.265 -1.066 -1.336
H -0.757 -1.194 0.368
H -0.624 1.433 -1.200
H -2.110 0.583 -0.753
H -1.042 1.241 0.507

Transition state (Å), 135 kJ/mol above it:
C 0.693 -0.808 0.404
O 0.711 -0.126 1.655
O 1.864 0.817 1.316
C -0.621 -0.572 -0.318
C -0.792 0.888 -0.725
H 1.767 0.130 0.314
H 0.865 -1.883 0.570
H -0.651 -1.216 -1.205
H -1.483 -0.862 0.305
H -0.034 1.166 -1.458
H -1.782 1.088 -1.149
H -0.643 1.522 0.148

Product (Å), at -154 kJ/mol:
C -1.936 -3.268 0.674
O -1.473 -3.106 1.777
O 10.326 9.532 -1.570
C -2.333 -2.159 -0.257
C -2.125 -0.770 0.314
H 10.888 10.100 -1.032
H -2.093 -4.290 0.282
H -1.766 -2.306 -1.181
H -3.377 -2.335 -0.532
H -1.095 -0.635 0.633
H -2.358 -0.014 -0.431
H -2.759 -0.607 1.182

Bond lengths, start to saddle to product (Å; atoms in order): C1-H6 1.10, 1.43, 18.60; O2-O3 1.48, 1.53, 17.61; O3-H6 3.25, 1.22, 0.96


CCC(C)(C)CC[SiH3] → CCC(C)(C)C(C)[SiH3]

Reactant (Å):
C 1.075 -1.771 -0.656
C 1.011 -0.263 -0.865
C -0.387 0.363 -0.778
C -0.265 1.849 -1.118
C -1.320 -0.283 -1.803
C -1.028 0.192 0.610
C -0.253 0.762 1.811
Si 0.933 -0.374 2.713
H 0.653 -2.074 0.303
H 2.108 -2.114 -0.679
H 0.533 -2.303 -1.437
H 1.422 -0.025 -1.849
H 1.662 0.233 -0.141
H -1.228 2.352 -1.014
H 0.070 1.972 -2.149
H 0.455 2.356 -0.476
H -1.511 -1.330 -1.571
H -2.282 0.233 -1.823
H -0.888 -0.230 -2.804
H -2.005 0.681 0.561
H -1.240 -0.869 0.775
H 0.269 1.681 1.541
H -0.976 1.061 2.578
H 1.276 0.228 4.019
H 2.191 -0.618 1.981
H 0.278 -1.679 2.957

Transition state (Å), 386 kJ/mol above it:
C 1.348 -1.556 -0.817
C 0.930 -0.190 -0.303
C -0.501 0.290 -0.618
C -0.436 1.445 -1.617
C -1.390 -0.811 -1.187
C -1.207 0.820 0.705
C -0.204 1.197 1.771
Si 1.226 -0.559 1.974
H 0.738 -2.361 -0.408
H 2.384 -1.762 -0.553
H 1.272 -1.604 -1.906
H 1.652 0.550 -0.662
H 0.749 0.503 0.960
H -1.439 1.795 -1.869
H 0.058 1.131 -2.538
H 0.124 2.287 -1.206
H -1.445 -1.666 -0.513
H -2.403 -0.427 -1.318
H -1.034 -1.160 -2.157
H -1.858 1.647 0.422
H -1.843 0.025 1.095
H 0.210 2.202 1.686
H -0.542 1.026 2.789
H 1.557 -0.046 3.331
H 2.499 -1.228 1.594
H 0.113 -1.519 2.026

Product (Å), at +3 kJ/mol:
C 1.591 -1.177 -1.194
C 0.962 -0.379 -0.040
C -0.461 0.154 -0.358
C -0.390 1.195 -1.480
C -1.383 -0.978 -0.814
C -1.100 0.796 0.885
C -0.361 1.984 1.487
Si 1.124 -1.407 1.533
H 1.094 -2.137 -1.340
H 2.642 -1.383 -0.989
H 1.542 -0.632 -2.137
H 1.600 0.496 0.131
H 0.646 1.719 1.807
H -1.371 1.648 -1.636
H -0.084 0.742 -2.423
H 0.319 1.989 -1.246
H -1.469 -1.756 -0.054
H -2.382 -0.586 -1.006
H -1.027 -1.440 -1.734
H -2.111 1.112 0.609
H -1.231 0.027 1.652
H -0.284 2.809 0.780
H -0.893 2.352 2.364
H 0.913 -0.615 2.763
H 2.495 -1.958 1.576
H 0.174 -2.542 1.547

Bond lengths, start to saddle to product (Å; atoms in order): C2-H13 1.09, 1.45, 2.81; C7-Si8 1.87, 2.27, 3.70; C2-Si8 3.58, 2.33, 1.89; C7-H13 2.79, 1.43, 1.09


CC1(F)CN(O)CS1 → CC1=CN(O)CS1.F (loss of hydrogen fluoride)

Reactant (Å):
C 0.330 0.863 -1.780
C 0.630 -0.231 -0.786
F 1.258 -1.264 -1.492
C -0.608 -0.851 -0.105
N -0.755 -0.395 1.267
O -1.212 0.971 1.206
C 0.584 -0.370 1.821
S 1.696 0.349 0.556
H -0.244 0.447 -2.608
H 1.253 1.288 -2.169
H -0.248 1.646 -1.294
H -1.520 -0.637 -0.655
H -0.447 -1.928 -0.071
H -2.020 0.934 1.721
H 0.613 0.235 2.720
H 0.872 -1.395 2.040

Transition state (Å), 206 kJ/mol above it:
C 0.527 0.671 -2.022
C 0.408 0.260 -0.605
F 0.927 -1.954 -1.014
C -0.762 -0.441 -0.071
N -0.811 -0.315 1.367
O -1.331 1.002 1.676
C 0.550 -0.338 1.809
S 1.538 0.627 0.555
H 0.072 -0.098 -2.639
H 1.561 0.810 -2.322
H -0.021 1.608 -2.148
H -1.706 -0.226 -0.558
H -0.282 -1.480 -0.406
H -2.093 0.794 2.221
H 0.669 0.094 2.794
H 0.933 -1.354 1.735

Product (Å), at +33 kJ/mol:
C 0.499 0.740 -2.052
C 0.275 0.448 -0.609
F 0.863 -2.643 -0.905
C -0.803 -0.147 -0.068
N -0.821 -0.265 1.354
O -1.596 0.869 1.831
C 0.554 -0.109 1.805
S 1.473 0.903 0.581
H -0.378 0.466 -2.636
H 1.361 0.189 -2.431
H 0.696 1.802 -2.193
H -1.694 -0.428 -0.610
H 0.408 -1.862 -0.697
H -2.246 0.444 2.395
H 0.576 0.346 2.789
H 1.014 -1.095 1.817

Bond lengths, start to saddle to product (Å; atoms in order): C2-F3 1.40, 2.31, 3.16; C4-H13 1.09, 1.19, 2.19; F3-H13 2.32, 1.43, 0.93